Lowest calculated barriers found (electronic energies, gas phase; reactants and products apart; closed-shell steps only)

**CC(C)(C)CCl.[SiH4]**
  CC(C)(C)C.[SiH3]Cl   ΔE -35.6 ± 0.5 kcal/mol, barrier 69.9 ± 0.5 kcal/mol
  CC(C)(C)C([SiH3])Cl.[H][H]   ΔE +8.7 ± 0.5 kcal/mol, barrier 80.8 ± 0.5 kcal/mol
  CC(C)(C[SiH3])CCl.[H][H]   ΔE +7.4 ± 0.5 kcal/mol, barrier 82.6 ± 0.5 kcal/mol
  CC(C)C.[SiH3]CCl   ΔE -2.5 ± 0.5 kcal/mol, barrier 98.9 ± 2.1 kcal/mol

**C=CCCCl.[SiH4]**
  [SiH3]CCCCCl   ΔE -30.7 ± 0.4 kcal/mol, barrier 54.5 ± 2.0 kcal/mol  (addition)
  CC([SiH3])CCCl   ΔE -29.8 ± 0.4 kcal/mol, barrier 59.7 ± 0.4 kcal/mol  (addition)
  C=CCC.[SiH3]Cl   ΔE -35.9 ± 0.4 kcal/mol, barrier 73.0 ± 0.5 kcal/mol
  [H][H].[SiH3]/C=C/CCCl   ΔE +4.2 ± 0.4 kcal/mol, barrier 75.9 ± 0.4 kcal/mol
  C=CCC([SiH3])Cl.[H][H]   ΔE +7.4 ± 0.4 kcal/mol, barrier 79.9 ± 0.4 kcal/mol